Calculated relative energies of isomers, eV (gas phase, electronic energies; best shapes found)

isomer,energy
CC[C@H]1[SiH2]OC(=N)[C@H]1CS,0.00
CCC1[SiH2]OC(N)=C1CS,0.18 ± 0.03
CCC([SiH2]O)C(=C=N)CS,0.92 ± 0.03
CC[C@H]([SiH2]O)[C@H](C#[NH+])C[S-],2.55 ± 0.03

isomer,energy
CO[C@H]1N=CC(=N)[C@H]1Cl,0.00
CN=C=C(N)C(Cl)C=O,0.67 ± 0.09
CO[C@H]1N=C=C(N)[C@H]1Cl,2.48 ± 0.09

isomer,energy
COC1(C)C(=O)N1[SiH3],0.00
COC1(C)O/C1=N/[SiH3],0.18 ± 0.02
COC1(C)N=C1O[SiH3],0.21 ± 0.02

isomer,energy
C[C@H]1N=CS[SiH2][C@@H]1S,0.00
CC1=N[C@H](S)[SiH2][C@@H]1S,0.76 ± 0.02
CC1=[NH+][C@H]([S-])[SiH2][C@@H]1S,1.44 ± 0.02